Calculated relative energies of isomers, eV (gas phase, no zero-point energy; best shapes found)

isomer,energy
COC(C)([O-])Cc1ccc(C#N)cc1,0.00
COC(C)(O)[CH-]c1ccc(C#N)cc1,0.24 ± 0.04
COC(C)(O)Cc1[c-]cc(C#N)cc1,0.95 ± 0.04
[CH2-]C(O)(Cc1ccc(C#N)cc1)OC,1.52 ± 0.04

---

isomer,energy
O=CC1COC([O-])=N[SH+]1,0.00
O=C1OC2CCON1S2,0.39 ± 0.03
O=C1OCC2CON1S2,0.42 ± 0.03
O=CC1CON(C=O)S1,0.59 ± 0.03
O=C1OC=CCON1S,0.78 ± 0.03

---

isomer,energy
C=C1CN[C@](O)(F)[C@@H]1C,0.00
C=C1CNC(F)(CC)O1,0.13 ± 0.03
C#CCNC(O)(F)CC,1.36 ± 0.03

---

isomer,energy
C=N/C=C\C=C/C(=O)Br,0.00
C#C/C=C\NCC(=O)Br,0.73 ± 0.03
C#C/C=C1/CNC(Br)O1,0.97 ± 0.03
OC1(Br)C=C=C=CNC1,2.04 ± 0.03
Br[C@]12C=C=C[C@H](NC1)O2,2.12 ± 0.03

---

isomer,energy
C[SiH]1O/C1=C(/O)C=C=S,0.00
C[Si@H]1O[C@H]1C(=O)C#CS,0.04 ± 0.03
C[SiH]1O/C1=C(/O)C#CS,0.70 ± 0.03
C[SiH]1O/C1=C(/[O-])C=C=[SH+],2.07 ± 0.09

---

isomer,energy
CCN(CF)C(C)=C=O,0.00
CCN=C=C(CF)OC,0.95 ± 0.03
COC1[C]N(CF)CC1,1.19 ± 0.03
CCN(C#COC)CF,1.77 ± 0.03